Calculated reactions and barriers (gas phase, no zero-point energy; from a machine-learned potential)

reactant: N#C/[C:1](O/[CH:3]=C\[SH:4])=[CH:2]/N
product: N#C[C@:1]1([CH2:2]N)O[C@H:3]1C=[S:4]
bonds: broken S4-H5; formed C1-C3, C2-H5
reaction energy: 12.4 ± 0.6 kcal/mol
barrier: 44.4 ± 0.7 kcal/mol

reactant: N/C=[C:2](/C#[N:1])[O:3]/C=[CH:4]\S
product: NC=[C:2]=C=[N:1][CH:4](S)C=[O:3]
bonds: broken C2-O3; formed N1-C4
reaction energy: 25.3 ± 0.6 kcal/mol
barrier: 50.0 ± 0.6 kcal/mol

reactant: N#C/C(=C/[NH2:1])O/[CH:2]=C\S
product: N#C/C(=C/[NH-:1])O[CH2:2]C=[SH+]
bonds: broken N1-H3; formed C2-H3
reaction energy: 49.8 ± 2.1 kcal/mol
barrier: 57.7 ± 2.1 kcal/mol

reactant: N#C/[C:1](=C/N)[O:2]/C=C\[SH:3]
product: N#C/[C:1](=C/N)[S:3]/C=C\[OH:2]
bonds: broken C1-O2, S3-H4; formed C1-S3, O2-H4
reaction energy: -15.0 ± 0.6 kcal/mol
barrier: 59.1 ± 2.1 kcal/mol